Calculated reactions, lowest barriers found (electronic energies, gas phase; relative to separate molecules; products apart, ions in contact; machine-learned potential)

From COC1N=C(NSC)C=CO1

| product | barrier (eV) | reaction energy (eV) |
|---|---|---|
| C=S.COC1NC(=N)C=CO1 | 1.74 ± 0.03 | 0.77 ± 0.03 |
| COC1=NC(NSC)=CCO1 | 2.28 ± 0.03 | -0.14 ± 0.03 |
| COC1C=C(NSC)N=CO1 | 2.46 ± 0.03 | 0.03 ± 0.03 |
| C=O.CSNC1C=COC=N1 | 2.47 ± 0.03 | 1.08 ± 0.03 |
| CO.CS/N=c1/ccocn1 | 3.44 ± 0.03 | 0.52 ± 0.03 |

From C=C(C)N(C)C(Cl)CO

| product | barrier (eV) | reaction energy (eV) |
|---|---|---|
| C=C(C)N(C)/C=C/O.Cl | 1.40 ± 0.03 | 0.88 ± 0.03 |
| C=C(C)N(C)CCl.C=O | 2.92 ± 0.03 | 0.86 ± 0.03 |
| CN=C(C)C.O/C=C\Cl | 2.96 ± 0.03 | 0.67 ± 0.03 |
| C=C(C)[NH+](C)/C=C\O.[Cl-] | 3.37 ± 0.03 | 1.39 ± 0.03 |
| C=C([CH2-])[NH+](C)C(Cl)CO | 3.46 ± 0.03 | 2.56 ± 0.03 |

From CC[Si]1(F)CN1.N=CC(=N)N=O

| product | barrier (eV) | reaction energy (eV) |
|---|---|---|
| CC[Si]1(F)NCN(C(=N)C=N)O1 | 0.14 ± 0.09 | -4.21 ± 0.09 |

From N=C(CS)OCF

| product | barrier (eV) | reaction energy (eV) |
|---|---|---|
| NC1(OCF)CS1 | 1.29 ± 0.02 | 0.35 ± 0.02 |
| F.N=C1CSCO1 | 2.30 ± 0.02 | -0.06 ± 0.02 |
| N=C1CS1.OCF | 2.36 ± 0.02 | 1.30 ± 0.02 |
| O=C(CS)NCF | 2.55 ± 0.02 | -0.84 ± 0.02 |
| N#CCS.OCF | 2.60 ± 0.02 | 0.51 ± 0.02 |
| C=O.N=C(F)CS | 2.71 ± 0.02 | 0.74 ± 0.02 |
| N=C=CS.OCF | 2.97 ± 0.02 | 1.53 ± 0.02 |
| N/C(=C\S)OCF | 2.98 ± 0.02 | 0.28 ± 0.02 |